Loss of ethylene: 10 computed examples (gas phase, no zero-point energy; products apart; closed-shell steps only)

(reaction energy; kcal/mol)
C/C=N\C(C)=N\OCC → C/C=N\C(C)N=O.C=C: 40.6 ± 0.6
C=CB(O)O → C=C.O=BO: 27.8 ± 0.3
CCC(N)C(=O)N=S → C=C.N/C=C(\O)N=S: 13.4 ± 2.1
CCOS(C)(=O)=O → C=C.CS(=O)(=O)O: 18.8 ± 0.5
CC/C=C/B(O)O → C=C.C=CB(O)O: 26.5 ± 0.5
CCC(=C=COC)CF → C=C.COCC#CCF: 33.5 ± 0.6
CCSN(C)CC → C=C.CCN(C)S: 26.3 ± 0.5
CC/C(C#N)=C(\C)SC → C=C.CSC(C)=C=C=N: 60.2 ± 0.6
CCC(N)=C=CPOC → C=C.COPCC#CN: 33.4 ± 0.6
CCC(=O)P1CC1 → C=C.CCP=C=O: 22.8 ± 0.5